Computed activation energies (gas phase, electronic energies; ±0.6 kcal/mol)

**C=C1N=C(F)C1=O**
→ C=C=N[C]F.[C-]#[O+]: barrier 50.1 kcal/mol  (retro-[3+1] cycloaddition)
→ C#CC(=O)C(=N)F: barrier 87.2 kcal/mol
**C=C1C=C2CONC12**
→ C=C=CC1=CNOC1: barrier 28.4 kcal/mol  (ring opening)
→ CC1=CC2=CONC12: barrier 68.0 kcal/mol  ([1,5] hydrogen shift)
→ CC1=CC2=C1NOC2: barrier 88.4 kcal/mol  ([1,5] hydrogen shift)